Easiest reactions found, calculated (electronic energies, gas phase; reactants and products apart; closed-shell steps only; ±0.7 kcal/mol)

B1C=COC1.CCC=C=N
* CC[C@@H](C#N)[C@H]1CBCO1, Ea = 18 kcal/mol; energy change -35 kcal/mol  (addition)
* CC[C@@H](C#N)[C@@H]1CBCO1, Ea = 20 kcal/mol; energy change -35 kcal/mol  (addition)
* CCC=C=N[BH-]1CC=[O+]C1, Ea = 32 kcal/mol; energy change -6 kcal/mol  (addition)
* CCC=C=NC1CBCO1, Ea = 50 kcal/mol; energy change -6 kcal/mol  (addition)

* * *

C=C=C(P)N(C)C
* C=CC(=P)N(C)C, Ea = 41 kcal/mol; energy change -19 kcal/mol  ([1,3] hydrogen shift)
* C=[C-]C(=P)[NH+](C)C, Ea = 42 kcal/mol; energy change 33 kcal/mol  ([1,3] hydrogen shift)

* * *

C=NC(C)C(=C\C)/C(C)=C/C
* C/C=C1\C(C)=NC[C@@H](C)[C@@H]1C, Ea = 65 kcal/mol; energy change -27 kcal/mol

* * *

C=C1OO[SiH2]C1OC
* C=O.CC1=C[SiH2]OO1, Ea = 44 kcal/mol; energy change -6 kcal/mol  (loss of formaldehyde)

* * *

CC1(S)ONS1.O=C1NC(Cl)O1
* C[C@@]1(S)ONC(=O)O[C@@H](Cl)NS1, Ea = 33 kcal/mol; energy change -35 kcal/mol
* C[C@@]1(SC(=O)N[C@@H](O)Cl)ONS1, Ea = 44 kcal/mol; energy change -25 kcal/mol

* * *

N=NC(Cl)NC([O-])=C=[NH2+]
* NC1=C([O-])NC(Cl)N=[NH+]1, Ea = 10 kcal/mol; energy change -43 kcal/mol  (ring closure (ring of 6))
* Cl.N=N/C=N\C([O-])=C=[NH2+], Ea = 48 kcal/mol; energy change 26 kcal/mol  (loss of hydrogen chloride)
* Cl.N=N/C=N/C([O-])=C=[NH2+], Ea = 49 kcal/mol; energy change 26 kcal/mol  (loss of hydrogen chloride)
* N=CC(=O)NC(Cl)N=N, Ea = 51 kcal/mol; energy change -31 kcal/mol  ([1,2] hydrogen shift)